Computed reactions, easiest found (gas phase, no zero-point energy; reactants and products apart; closed-shell steps only; from a machine-learned potential)

Reactant: O/C=N/[SiH3].O=C=C1N=CC1=O
Product: O=CC1([SiH2]/N=C/O)N=CC1=O
Barrier: 21 ± 1 kcal/mol
Reaction energy: -38 ± 1 kcal/mol

Reactant: O/C=N/[SiH3].O=C=C1N=CC1=O
Product: O=C1CN=C1C(=O)[SiH2]/N=C/O
Barrier: 39 ± 1 kcal/mol
Reaction energy: -34 ± 1 kcal/mol

Reactant: OCC1(CF)CCOC1
Product: C=CC(CO)(CO)CF
Barrier: 85 ± 1 kcal/mol
Reaction energy: 9 ± 1 kcal/mol

Reactant: OCC1(CF)CCOC1
Product: CO.FCC1=COCC1
Barrier: 90 ± 2 kcal/mol
Reaction energy: 23 ± 1 kcal/mol

Reactant: OCC1(CF)CCOC1
Product: C=O.FCC1CCOC1
Barrier: 94 ± 1 kcal/mol
Reaction energy: 21 ± 1 kcal/mol

Reactant: OCC1(CF)CCOC1
Product: OC1(CF)CCOCC1
Barrier: 102 ± 1 kcal/mol
Reaction energy: -8 ± 1 kcal/mol

Reactant: C[C@H]1[SiH2]O[C@@H](O)[C@@H]1N(C)N
Product: C[C@@H]([SiH2]O)[C@H](C=O)N(C)N
Barrier: 48 ± 1 kcal/mol
Reaction energy: 2 ± 1 kcal/mol

Reactant: C[C@H]1[SiH2]O[C@@H](O)[C@@H]1N(C)N
Product: C[C@H]1[SiH2]O[C@@H](O)[C-]1N(C)[NH3+]
Barrier: 65 ± 1 kcal/mol
Reaction energy: 64 ± 1 kcal/mol

Reactant: C[C@H]1[SiH2]O[C@@H](O)[C@@H]1N(C)N
Product: C=C[C@H]([C@H](O)O[SiH3])N(C)N
Barrier: 77 ± 1 kcal/mol
Reaction energy: 22 ± 1 kcal/mol

Reactant: C[C@H]1[SiH2]O[C@@H](O)[C@@H]1N(C)N
Product: CC(CN(C)N)[SiH2]OC=O
Barrier: 83 ± 1 kcal/mol
Reaction energy: -8 ± 1 kcal/mol

Reactant: C=C(O)C/C(=C\CO)N(C)C
Product: C=C/C(=C\C(=C)O)N(C)C.O
Barrier: 57 ± 1 kcal/mol
Reaction energy: 10 ± 1 kcal/mol

Reactant: C=C(O)C/C(=C\CO)N(C)C
Product: CN(C)C1=CCOCC(O)C1
Barrier: 81 ± 1 kcal/mol
Reaction energy: -3 ± 1 kcal/mol

Reactant: NCC1(O)CCC2=C1C(=O)N2
Product: N=C1CCC(O)(CN)C1=C=O
Barrier: 8 ± 1 kcal/mol
Reaction energy: -23 ± 1 kcal/mol

Reactant: NCC1(O)CCC2=C1C(=O)N2
Product: NCC1=C2C(=O)NC2=CC1.O
Barrier: 56 ± 1 kcal/mol
Reaction energy: 10 ± 1 kcal/mol

Reactant: CCC(O)CP.O=NC1=NNN1
Product: CCC(CP)OC1(N=O)NNN1
Barrier: 44 ± 2 kcal/mol
Reaction energy: -14 ± 2 kcal/mol

Reactant: O[Si@H]1CS[C@H]2C(=S)[C@H]21
Product: O[SiH]1C=CC(=S)SC1
Barrier: 46 ± 1 kcal/mol
Reaction energy: -23 ± 1 kcal/mol

Reactant: O[Si@H]1CS[C@H]2C(=S)[C@H]21
Product: O[SiH]1CSC(=C=S)C1
Barrier: 62 ± 2 kcal/mol
Reaction energy: -11 ± 1 kcal/mol

Reactant: O[Si@H]1CS[C@H]2C(=S)[C@H]21
Product: O[SiH]1C=C(C=S)SC1
Barrier: 63 ± 2 kcal/mol
Reaction energy: -20 ± 1 kcal/mol

Reactant: O[Si@H]1CS[C@H]2C(=S)[C@H]21
Product: [O-][SiH]1C[S+]1C1CC1=S
Barrier: 67 ± 1 kcal/mol
Reaction energy: 40 ± 1 kcal/mol

Reactant: C=C(C)C1=C(C)N(O)CNC1
Product: C=C(C)C1=CNCN=C1C.O
Barrier: 49 ± 2 kcal/mol
Reaction energy: -31 ± 1 kcal/mol